Reactions found by calculation (gas phase, no zero-point energy; relative to separate molecules; ±3 kJ/mol)

C/C=C/C1=[CH:3][NH:4]1.FS[CH:2]=[CH2:1]>>C/C=C/C1=[N:4][C@@H:3]1[C@@H:2](SF)[CH3:1]
broken N4-H5; formed C1-H5, C2-C3
energy change -261 kJ/mol, barrier 32 kJ/mol

C/C=C/[C:3]1=[CH:4]N1.F[S:2]C=[CH2:1]>>C/C=C/[C:3]12N[CH:4]1[CH2:1][CH-][S+:2]2F
formed C1-C4, S2-C3
energy change -252 kJ/mol, barrier 61 kJ/mol